Addition, calculated reaction energy (gas phase, no zero-point energy; relative to separate molecules; closed-shell steps only; from a machine-learned potential)

reaction energy in kcal/mol
C1=CCC=C1.O/C=C/Br → O=C[C@@H](Br)[C@H]1C=CCC1: -31.5 ± 0.6
C#CC/C=C/O.O=[O+][O-] → C#CCC(C=O)OOO: -49.4 ± 0.4
C=C1CN1C#N.SN1CC=CC1 → N#CN1C=C1CC1CCN(S)C1: -3.5 ± 0.8
C#CC/C=C/O.[N-]=[N+]=N → C=C(C/C=C/O)N=[N+]=[N-]: -34.5 ± 0.6
O/C=C\Cl.c1c[nH]cn1 → Cl/C=C\OC1CNC=N1: +6.0 ± 0.6
C=P.O/C=C\C(F)F → CPC(C=O)C(F)F: -35.5 ± 0.6
CN(C)C.O/C=C/CCO → CN(C)CC(CO)CCO: -18.8 ± 0.7
C=CN(C)C.O/C=C/C(F)F → C[NH+](C)[CH-]CC(F)(F)/C=C/O: +32.6 ± 0.8
C=C/C=C\O.C=CC=C → C=CCCC(C=C)C=O: -25.0 ± 0.4
C=P.O/C=C\C1CC1 → O=CC(CP)C1CC1: -30.6 ± 0.6